Computed reactions, easiest found (gas phase, no zero-point energy; reactants and products apart; ±3 kJ/mol)

Reactions of C1CPON1.CCC1C[SiH2]1
  CCC(C)[SiH2]N1CCPO1   activation energy 92 kJ/mol, reaction energy -202 kJ/mol

---

Reactions of C=CC(NN(C)S)C(=O)F
  C=CC([NH2+]N(C)[S-])C(=O)F   activation energy 139 kJ/mol, reaction energy 97 kJ/mol  ([1,3] hydrogen shift)
  C=CC(N[NH+](C)[S-])C(=O)F   activation energy 187 kJ/mol, reaction energy 51 kJ/mol  ([1,2] hydrogen shift)
  C[C@H]1SN(C)N[C@H]1C(=O)F   activation energy 190 kJ/mol, reaction energy -94 kJ/mol
  C=C/C(C=O)=N\N(C)S.F   activation energy 223 kJ/mol, reaction energy 65 kJ/mol  (loss of hydrogen fluoride)
  C[C@H]1[C@H](C(=O)F)N1N(C)S   activation energy 269 kJ/mol, reaction energy 17 kJ/mol